Calculated reaction path (gas phase, no zero-point energy; ±0.6 kcal/mol)

CC#Cc1cccnc1 → C=C=C=C1C=CC=NC1 ([1,5] hydrogen shift)

Reactant (Å):
C 0.65 1.24 0.62
C 1.95 1.58 0.95
C 2.96 0.65 0.74
N 2.75 -0.56 0.23
C 1.50 -0.88 -0.10
C 0.40 -0.03 0.08
C -0.91 -0.45 -0.28
C -2.03 -0.81 -0.57
C -3.38 -1.24 -0.92
H -0.17 1.92 0.76
H 2.17 2.55 1.37
H 3.98 0.89 1.00
H 1.34 -1.87 -0.51
H -4.09 -0.43 -0.78
H -3.69 -2.08 -0.30
H -3.42 -1.55 -1.97

Transition state (Å), 84.5 kcal/mol above it:
C 0.49 1.67 0.18
C 1.45 1.37 1.11
C 1.94 0.03 1.20
N 1.56 -0.95 0.43
C 0.51 -0.70 -0.45
C -0.02 0.64 -0.64
C -1.24 0.66 -1.33
C -2.04 -0.28 -1.16
C -2.22 -1.50 -0.53
H 0.10 2.68 0.07
H 1.85 2.12 1.76
H 2.72 -0.19 1.91
H 0.54 -1.34 -1.33
H -2.99 -1.62 0.22
H -0.67 -1.26 -0.03
H -1.95 -2.40 -1.07

Product (Å), at 39.9 kcal/mol:
C 0.47 1.27 0.37
C 1.71 1.43 0.88
C 2.57 0.26 1.04
N 2.33 -0.91 0.59
C 1.13 -1.08 -0.22
C 0.05 -0.04 -0.06
C -1.23 -0.30 -0.36
C -2.42 -0.58 -0.65
C -3.68 -0.85 -0.96
H -0.23 2.09 0.33
H 2.06 2.38 1.24
H 3.49 0.38 1.61
H 1.46 -1.08 -1.27
H -4.44 -0.09 -0.92
H 0.73 -2.08 -0.03
H -3.97 -1.85 -1.25

Changing bonds at start, saddle and product (Å; atoms numbered as listed): C9–H15 1.09, 1.65, 4.67; C5–H15 5.33, 1.36, 1.09


C=C(C)BN(C)CN → CN1BC(C)(C)NC1

Reactant (Å):
C 1.21 2.01 0.39
C 0.35 1.24 1.07
C 0.40 1.21 2.58
B -0.84 0.46 0.40
N -0.73 -0.40 -0.69
C -1.89 -1.05 -1.28
C 0.52 -0.78 -1.33
N 0.77 -2.20 -1.16
H 1.96 2.60 0.91
H 1.20 2.08 -0.69
H 0.48 0.19 2.95
H -0.52 1.62 2.99
H 1.24 1.78 2.96
H -1.93 0.58 0.87
H -1.75 -2.13 -1.29
H -2.77 -0.79 -0.70
H -2.03 -0.72 -2.31
H 1.31 -0.15 -0.94
H 0.43 -0.60 -2.41
H 1.19 -2.39 -0.26
H 1.41 -2.54 -1.86

Transition state (Å), 57.2 kcal/mol above it:
C 1.35 1.38 0.68
C 0.39 0.24 0.99
C 0.49 -0.25 2.41
B -0.98 0.46 0.27
N -0.93 -0.14 -0.99
C -1.82 -0.01 -2.11
C 0.31 -0.86 -1.24
N 1.05 -0.84 0.04
H 1.63 1.95 1.57
H 0.99 2.05 -0.10
H -0.01 -1.21 2.56
H 0.01 0.48 3.07
H 1.53 -0.34 2.71
H -1.91 1.09 0.65
H -2.14 -0.99 -2.48
H -2.70 0.55 -1.80
H -1.34 0.52 -2.94
H 0.91 -0.35 -2.00
H 0.13 -1.88 -1.55
H 1.92 -0.10 0.04
H 1.15 -1.77 0.45

Product (Å), at -11.6 kcal/mol:
C 1.45 1.36 0.62
C 0.55 0.14 0.84
C 0.66 -0.31 2.29
B -0.91 0.43 0.29
N -1.00 -0.20 -0.94
C -2.03 -0.14 -1.95
C 0.26 -0.87 -1.28
N 1.03 -0.96 -0.05
H 1.09 2.22 1.19
H 1.46 1.65 -0.44
H 0.01 -1.17 2.49
H 0.36 0.49 2.96
H 1.69 -0.59 2.53
H -1.78 1.10 0.75
H -2.37 -1.14 -2.23
H -2.88 0.42 -1.57
H -1.66 0.36 -2.85
H 0.79 -0.27 -2.03
H 0.08 -1.86 -1.71
H 2.47 1.14 0.92
H 0.78 -1.83 0.40

Bond lengths, start to saddle to product (Å; atoms in order): N8–H20 1.01, 1.15, 2.73; C1–H20 4.44, 1.71, 1.09; C2–N8 4.12, 1.57, 1.50


CCC(=N)C(C)=O → C=C(O)C(=N)CC ([1,3] hydrogen shift)

Reactant (Å):
C 1.53 -1.33 0.74
C 1.09 0.10 1.02
C 0.17 0.61 -0.06
N 0.48 1.39 -1.02
C -1.26 0.11 -0.02
C -2.16 0.48 -1.17
O -1.63 -0.57 0.91
H 2.17 -1.70 1.54
H 0.67 -1.99 0.66
H 2.09 -1.39 -0.20
H 1.95 0.76 1.07
H 0.56 0.14 1.97
H 1.46 1.67 -0.95
H -1.76 0.08 -2.10
H -3.15 0.07 -0.98
H -2.20 1.56 -1.28

Transition state (Å), 70.9 kcal/mol above it:
C 1.49 -1.26 0.68
C 1.04 0.16 1.03
C 0.21 0.76 -0.07
N 0.53 1.73 -0.83
C -1.14 0.18 -0.29
C -2.05 0.37 -1.36
O -1.68 -0.55 0.62
H 2.09 -1.68 1.49
H 0.63 -1.91 0.53
H 2.09 -1.26 -0.23
H 1.90 0.80 1.20
H 0.44 0.13 1.95
H 1.45 2.10 -0.56
H -2.28 -0.57 -1.85
H -2.67 -0.26 -0.16
H -2.00 1.23 -2.01

Product (Å), at 12.4 kcal/mol:
C 1.50 -1.17 0.63
C 0.94 0.19 1.03
C 0.12 0.80 -0.08
N 0.49 1.78 -0.81
C -1.20 0.18 -0.38
C -1.86 0.38 -1.52
O -1.63 -0.63 0.63
H 2.10 -1.59 1.43
H 0.69 -1.87 0.40
H 2.13 -1.09 -0.26
H 1.75 0.88 1.26
H 0.32 0.09 1.91
H 1.42 2.10 -0.52
H -2.82 -0.10 -1.70
H -2.48 -1.00 0.39
H -1.45 1.03 -2.26

Changing bonds at start, saddle and product (Å; atoms numbered as listed): C6–H15 1.08, 1.48, 2.43; O7–H15 2.51, 1.29, 0.96